Calculated reaction path (gas phase, no zero-point energy; from a machine-learned potential, ±0.02 eV)

C=C(C)C#CC(F)S → C=C(C)C#CC=S.F (loss of hydrogen fluoride)

Reactant (Å):
C -1.07 -0.53 2.30
C -0.88 -0.69 0.98
C -1.62 -1.71 0.16
C 0.06 0.13 0.28
C 0.84 0.80 -0.36
C 1.77 1.62 -1.12
F 1.58 2.95 -0.82
S 1.51 1.31 -2.87
H -1.80 -1.14 2.82
H -0.52 0.20 2.86
H -0.92 -2.39 -0.32
H -2.31 -2.27 0.78
H -2.18 -1.21 -0.64
H 2.80 1.38 -0.86
H 2.61 1.94 -3.27

Transition state (Å), 1.99 eV above it:
C -1.07 -0.33 2.24
C -0.89 -0.64 0.95
C -1.75 -1.61 0.20
C 0.16 -0.01 0.21
C 1.02 0.50 -0.47
C 2.05 1.06 -1.27
F 1.74 2.80 -1.28
S 1.99 0.96 -3.00
H -1.88 -0.78 2.81
H -0.43 0.38 2.74
H -1.15 -2.43 -0.19
H -2.52 -2.02 0.85
H -2.23 -1.13 -0.65
H 3.01 1.16 -0.79
H 1.80 2.45 -2.42

Product (Å), at -0.05 eV:
C -1.04 -0.98 2.33
C -0.95 -1.03 0.99
C -1.67 -2.05 0.16
C -0.14 -0.09 0.29
C 0.54 0.68 -0.36
C 1.34 1.57 -1.10
F 3.24 4.03 -2.18
S 1.60 1.45 -2.70
H -1.64 -1.69 2.87
H -0.50 -0.23 2.90
H -0.96 -2.66 -0.40
H -2.27 -2.71 0.79
H -2.32 -1.57 -0.57
H 1.79 2.39 -0.54
H 2.82 3.27 -2.54

Changing bonds at start, saddle and product (Å; atoms numbered as listed): C6–F7 1.38, 1.77, 3.29; S8–H15 1.34, 1.62, 2.20; F7–H15 2.85, 1.19, 0.93


C[C@H]1CC[C@H]1/C=C/S → C=CCC/C=C/CS

Reactant (Å):
C 0.78 1.76 0.64
C -0.16 1.24 -0.42
C 0.39 0.78 -1.78
C -0.66 -0.35 -1.79
C -0.79 -0.19 -0.25
C 0.07 -1.14 0.50
C -0.32 -1.76 1.62
S 0.79 -2.76 2.56
H 0.27 1.90 1.59
H 1.61 1.08 0.80
H 1.20 2.73 0.34
H -0.98 1.94 -0.58
H 1.40 0.38 -1.68
H 0.38 1.49 -2.60
H -1.57 -0.04 -2.29
H -0.36 -1.33 -2.15
H -1.80 -0.20 0.16
H 1.07 -1.33 0.12
H -1.31 -1.61 2.03
H -0.12 -3.64 2.99

Transition state (Å), 2.14 eV above it:
C 0.74 1.45 0.70
C -0.02 1.28 -0.47
C 0.45 0.64 -1.76
C -0.66 -0.40 -1.96
C -1.03 -0.56 -0.49
C -0.23 -1.29 0.36
C -0.16 -0.93 1.72
S 0.98 -1.74 2.82
H 0.42 0.34 1.44
H 1.81 1.25 0.65
H 0.47 2.26 1.37
H -0.92 1.87 -0.56
H 1.41 0.13 -1.58
H 0.60 1.35 -2.58
H -1.49 0.01 -2.53
H -0.34 -1.32 -2.44
H -1.99 -0.20 -0.14
H 0.63 -1.81 -0.05
H -1.06 -0.54 2.19
H 0.25 -2.83 3.08

Product (Å), at -0.09 eV:
C -0.04 3.03 -0.40
C -0.38 2.09 -1.29
C 0.50 0.95 -1.70
C -0.11 -0.42 -1.37
C -0.22 -0.65 0.11
C 0.40 -1.63 0.76
C 0.27 -1.84 2.24
S -0.49 -3.44 2.65
H 1.25 -1.88 2.71
H 0.93 3.01 0.08
H -0.71 3.83 -0.14
H -1.36 2.13 -1.74
H 1.47 1.04 -1.22
H 0.66 1.00 -2.78
H -1.10 -0.49 -1.83
H 0.50 -1.20 -1.81
H -0.83 0.06 0.67
H 1.00 -2.35 0.22
H -0.29 -1.04 2.70
H -1.60 -3.26 1.94

Changing bonds at start, saddle and product (Å; atoms numbered as listed): C1–H9 1.09, 1.37, 5.96; C2–C5 1.56, 2.11, 3.08; C7–H9 3.71, 1.42, 1.09


C=C1N=C(N)N(C(=C)N)N1C → C=C1[N-]C(=N)N(C(C)=[NH2+])N1C ([1,5] hydrogen shift)

Reactant (Å):
C 0.42 -0.70 3.07
C 0.37 -0.12 1.87
N 0.70 1.21 1.59
C 0.37 1.40 0.36
N 0.50 2.58 -0.31
N -0.24 0.31 -0.26
C 0.05 0.01 -1.62
C -0.44 0.78 -2.60
N 0.80 -1.13 -1.80
N -0.05 -0.77 0.66
C -1.25 -1.59 0.75
H 0.16 -1.73 3.22
H 0.75 -0.12 3.92
H 1.14 3.22 0.13
H 0.53 2.51 -1.31
H -1.18 1.54 -2.37
H -0.16 0.62 -3.63
H 1.20 -1.25 -2.72
H 1.39 -1.39 -1.03
H -1.46 -2.00 -0.23
H -2.10 -1.01 1.12
H -1.04 -2.41 1.43

Transition state (Å), 1.08 eV above it:
C 0.70 -0.73 3.02
C 0.47 -0.09 1.87
N 0.62 1.26 1.62
C 0.28 1.49 0.38
N 0.35 2.55 -0.39
N -0.20 0.27 -0.25
C 0.08 0.02 -1.55
C -0.09 1.09 -2.48
N 0.57 -1.18 -1.85
N -0.00 -0.79 0.68
C -1.27 -1.49 0.88
H 0.58 -1.80 3.10
H 1.02 -0.17 3.88
H 0.87 3.30 0.05
H 0.34 2.06 -1.65
H -1.10 1.47 -2.51
H 0.35 0.91 -3.45
H 0.76 -1.41 -2.81
H 0.88 -1.77 -1.10
H -1.60 -1.93 -0.06
H -2.05 -0.81 1.26
H -1.11 -2.28 1.60

Product (Å), at 0.45 eV:
C 0.99 -0.79 2.97
C 0.61 -0.08 1.90
N 0.58 1.27 1.73
C 0.22 1.57 0.49
N 0.03 2.65 -0.19
N 0.04 0.28 -0.23
C 0.13 -0.01 -1.50
C 0.07 1.02 -2.57
N 0.23 -1.30 -1.85
N 0.11 -0.78 0.71
C -1.26 -1.27 0.94
H 0.98 -1.87 2.94
H 1.31 -0.28 3.86
H 0.22 3.43 0.42
H 0.54 1.93 -2.22
H -0.97 1.26 -2.77
H 0.53 0.63 -3.47
H 0.44 -1.53 -2.80
H 0.44 -1.96 -1.11
H -1.67 -1.68 0.02
H -1.91 -0.48 1.31
H -1.20 -2.06 1.69

Bond lengths, start to saddle to product (Å; atoms in order): N5–H15 1.01, 1.36, 2.22; C8–H15 2.37, 1.34, 1.09